Lowest calculated barriers found (electronic energies, gas phase; products apart, ions in contact; closed-shell steps only)

**C/C(=C/C(C)C)C(=O)SO**

| product | barrier (kcal/mol) | reaction energy (kcal/mol) |
|---|---|---|
| CC(C)=C/C(C)=C(\O)SO | 42 ± 1 | 16 ± 1 |
| CC1(C)CC1(C)C(=O)SO | 60 ± 1 | 5 ± 1 |
| CC(=C=O)C=C(C)C.OS | 68 ± 1 | 38 ± 1 |
| C/C(=C(/O)SO)[C@@H]1C[C@@H]1C | 73 ± 1 | 28 ± 1 |
| C[C@H]1C[C@](C)(C(=O)SO)C1 | 75 ± 2 | 4 ± 1 |
| C/C=C/C(C)=C(\OC)SO | 78 ± 2 | 29 ± 1 |
| C[C@@H]1C[C@@H]1[C@@H](C)C(=O)SO | 90 ± 1 | 8 ± 1 |


**CC/C=C/C(N)(Br)C(C)C**

| product | barrier (kcal/mol) | reaction energy (kcal/mol) |
|---|---|---|
| CC/C=C/C(=[NH2+])C(C)C.[Br-] | 15 ± 1 | 2 ± 1 |
| CC/C=C/C(=N)Br.CCC | 76 ± 2 | 18 ± 1 |
| CCCC(Br)C(=N)C(C)C | 84 ± 1 | -1 ± 1 |


**CC(C)C(C)(Br)C=O**

| product | barrier (kcal/mol) | reaction energy (kcal/mol) |
|---|---|---|
| Br.C=C(C=O)C(C)C | 51 ± 1 | 18 ± 1 |
| Br.CC(C)=C(C)C=O | 51 ± 1 | 17 ± 1 |
| C/C(Br)=C/O.C=CC | 61 ± 1 | 32 ± 1 |
| C/C(Br)=C\O.C=CC | 62 ± 1 | 36 ± 1 |
| CC(Br)C(C)(C)C=O | 62 ± 1 | 0 ± 1 |


**C=C1/C(=C/C)N1C**

| product | barrier (kcal/mol) | reaction energy (kcal/mol) |
|---|---|---|
| C=[N+]1/C(=C\C)[C-]1C | 56 ± 1 | 27 ± 1 |